Calculated reaction energies (gas phase, no zero-point energy; products apart, ions in contact; closed-shell steps only; machine-learned potential, ±0.6 kcal/mol)

product, reaction energy (kcal/mol)

Reactions of C[C@H]1CCN[C@H](C)C1
C=C[C@H](C)C[C@@H](C)N	15
C.CC1CC=NCC1	14
C=NC(C)CC(C)C	16


Reactions of C/C=N/C(Cl)(CC)NC
C/C=N/C(CC)=[NH+]\C.[Cl-]	4
C=C.CC/N=C(\Cl)NC	23
C=C.CC/N=C(/Cl)NC	31
CC[C@]1(Cl)NC[C@@H](C)N1	-14